Addition, calculated (electronic energies, gas phase; relative to the pair in contact; closed-shell steps only; ±3 kJ/mol)

barrier, reaction energy in kJ/mol
CS(=O)(=O)/C=C/C#N.[C-]#N → CS(=O)(=O)C(C#N)[CH-]C#N: 30, -55
N#C/C=C/N.O=[N+]=O → N#C/C=C/N[N+](=O)O: 216, 26
N#C/C=C\CCl.O=[N+]=O → O=[N+](O)N=C=C=CCCl: 251, 132
C=[NH2+].CS/C=C\C#N → C/[S+]=C/C(C#N)CN: 76, 68
C=[NH2+].N#C/C=C\c1cccs1 → NC[N+]#C/C=C\c1cccs1: 13, -4
CC#[O+].N#C/C=C\CF → CC(=O)[N+]#C/C=C\CF: 3, 0
CC#[O+].N#C/C=C\c1ccncc1 → CC(=O)[N+]#C/C=C\c1ccncc1: 4, -5
CC#[O+].N#C/C=C\CC#N → CC(=[OH+])N=C=C=CCC#N: 209, 109
C#C/C=C/C#N.O=[N+]=O → N#CC=C=C=CO[NH+]=O: 221, 36
C=C[O-].N#C/C=C\F → N#CC([CH-]F)CC=O: 111, 72
C=[NH2+].CP(C)/C=C/C#N → CP(C)/C=C/C#[N+]CN: 13, 6
C=[O+]C.N#C/C=C\C#N → COC[N+]#C/C=C\C#N: 4, -5
N#C/C=C\Br.O=[N+]=O → O=[N+](O)N=C=C=CBr: 157, 29
C#C/C=C\C#N.[CH2-]C#N → [CH-]=C(/C=C\C#N)CC#N: 57, -64
CC(C)/C=C/C#N.[CH2-]C#N → CC(C)C([CH-]C#N)CC#N: 14, -67